Calculated reactions, lowest barriers found (electronic energies, gas phase; reactants and products apart; closed-shell steps only; machine-learned potential)

COC(=O)C(c1ccccc1)N(C)C

| product | barrier (kcal/mol) | reaction energy (kcal/mol) | kind |
|---|---|---|---|
| COC(=O)[C@H]1C2=CCC=C[C@H]2CN1C | 102 ± 1 | 17 ± 1 |  |

C=CC(=C)C.CC/C=C\C#N

| product | barrier (kcal/mol) | reaction energy (kcal/mol) | kind |
|---|---|---|---|
| C=CC(=C)CC(C#N)CCC | 36 ± 1 | -21 ± 1 | addition |
| C=C(C)C(C)N=C=C=CCC | 54 ± 1 | 22 ± 1 | addition |

C1NN2COC1S2

| product | barrier (kcal/mol) | reaction energy (kcal/mol) | kind |
|---|---|---|---|
| SC1CNN=CO1 | 33 ± 1 | -15 ± 1 |  |
| [S-]N1COCC=[NH+]1 | 73 ± 1 | 27 ± 1 |  |
| [CH]SN(CO)N=C | 99 ± 1 | 53 ± 1 |  |

C=CBCC(C)C

| product | barrier (kcal/mol) | reaction energy (kcal/mol) | kind |
|---|---|---|---|
| BC=C.C=C(C)C | 25 ± 1 | 31 ± 1 |  |
| C=CB(C)C(C)C | 60 ± 1 | -8 ± 1 |  |

N#C/C=C/c1ccc(F)cc1.S

| product | barrier (kcal/mol) | reaction energy (kcal/mol) | kind |
|---|---|---|---|
| N#CCC(S)c1ccc(F)cc1 | 48 ± 2 | -17 ± 1 | addition |
| N#CC(S)/C=C1/C=CC(F)=CC1 | 49 ± 1 | 17 ± 1 | addition |
| N#C/C=C/C1(S)C=CC(F)=CC1 | 58 ± 2 | 18 ± 1 | addition |
| Fc1ccc(/C=C/[C]NS)cc1 | 59 ± 1 | 43 ± 1 | addition |

CSC(N)OCN=O

| product | barrier (kcal/mol) | reaction energy (kcal/mol) | kind |
|---|---|---|---|
| C=NO.CSC(N)=O | 40 ± 2 | -31 ± 1 |  |
| CSC1NN(O)CO1 | 44 ± 1 | -1 ± 1 |  |
| CS.N=COCN=O | 45 ± 1 | 13 ± 1 | loss of methanethiol |
| C=NOSC.NC=O | 46 ± 1 | -6 ± 1 |  |
| CSC(N)O/C=N/O | 59 ± 1 | -20 ± 1 | [1,3] hydrogen shift |

CO/C(OC=O)=C(\C)CBr

| product | barrier (kcal/mol) | reaction energy (kcal/mol) | kind |
|---|---|---|---|
| C=C(C)C(=O)OC.O=CBr | 29 ± 1 | -2 ± 1 |  |
| COC(=O)C(C)CBr.[C-]#[O+] | 34 ± 1 | -22 ± 1 | loss of carbon monoxide |
| CC(=C=O)CBr.COC=O | 48 ± 1 | 7 ± 1 |  |
| C=O.COC(=O)/C(C)=C\Br | 54 ± 1 | 13 ± 1 | loss of formaldehyde |
| CC(C)(CBr)C(=O)OC=O | 66 ± 1 | -29 ± 1 | [1,3] shift of a group |
| COC1=C(C)[C@H](Br)[C@@H](O)O1 | 85 ± 1 | -4 ± 1 |  |
| C/C(CBr)=C1\OCC(O)O1 | 85 ± 1 | -6 ± 1 |  |

C=CC(CO)c1ccccc1

| product | barrier (kcal/mol) | reaction energy (kcal/mol) | kind |
|---|---|---|---|
| C/C=C/c1ccccc1.C=O | 42 ± 1 | 15 ± 1 | loss of formaldehyde |
| C=C[C@H]1CO[C@H]2CC=CC=C12 | 85 ± 1 | 25 ± 1 |  |
| C=C[C@H]1CO[C@@H]2C=CC=C[C@@H]12 | 89 ± 1 | 31 ± 1 |  |
| C=C/C(CO)=C1/C=CC=CC1 | 95 ± 1 | 28 ± 1 | hydrogen shift |